Calculated reaction energies (gas phase, electronic energies; relative to separate molecules; closed-shell steps only; from a machine-learned potential, ±0.7 kcal/mol)

# CCB1CC(C)ON1C
1. C=CCB(CC)N(C)O; ΔE = +17.6 kcal/mol
2. C=NB(CC)CC(C)O; ΔE = -15.1 kcal/mol
3. CCN(C)B1CC(C)O1; ΔE = -45.7 kcal/mol

---

# C=C/C=C(\O)F.FCCNCS
1. C/C=C/C(O)(F)N(CS)CCF; ΔE = -24.1 kcal/mol
2. C=CC[C@@](O)(F)[C@@H](S)NCCF; ΔE = -27.8 kcal/mol
3. C[C@@H](/C=C(\O)F)[C@H](F)CNCS; ΔE = -23.6 kcal/mol